Addition, calculated (gas phase, electronic energies; relative to separate molecules; closed-shell steps only; machine-learned potential)

barrier, reaction energy in kJ/mol
C#CCOCOC.P>>COCOC/C=C/P  222 ± 2  -150 ± 2
CC(N)/C=C/S.CC1=NCP1Br>>C[C@@H]1N([C@@H](C=S)[C@@H](C)N)CP1Br  98 ± 4  -52 ± 4
COCOCOC(C)=O.NO>>COCOCOC(C)ONO  336 ± 9  +147 ± 3
C1=CCSC=C1.N#CC(=O)CP>>N#C/C(=C/P)OC1C=CSCC1  149 ± 4  -37 ± 4
C1C[C@@H]2OC[C@H]12.CC#CC(=N)N>>CC(=C=C(N)N)[C@@H]1C[C@@H]2OC[C@@H]21  258 ± 4  -54 ± 4
COCOCCC#N.COO>>COCOCCC(=N)OOC  213 ± 3  -37 ± 3
C=C/C=C\OC.COCOCCl>>CO/C=C\[C@@H](C)[C@H](OC)OCCl  231 ± 9  -100 ± 4
C1=CCC=C1.COCOCCl>>CO[C@@H](OCCl)[C@@H]1C=CCC1  259 ± 3  -87 ± 3
C=[N+](C)[O-].COCOC>>COCOCCN(C)O  212 ± 3  -91 ± 3
C=CO.COCOCO>>COCOCOC(C)O  199 ± 2  -87 ± 2
COCOCC(=O)O.c1cc[nH]c1>>COCOCC(=O)OC1C=CNC1  156 ± 4  +36 ± 4
C#[N+][O-].COCOC[Si](C)(C)C>>COC(/C=N\O)OC[Si](C)(C)C  223 ± 4  -135 ± 4
C1=CCSC=C1.N#CC(=O)CP>>N#CC(=O)CPC1C=CCSC1  153 ± 4  -82 ± 4
C#CCOCOC.CCO>>C=C(CCO)COCOC  330 ± 2  -151 ± 2
C=CO.COCOCF>>COCOC(F)CCO  420 ± 3  -92 ± 3